[1,3] hydrogen shift, calculated barrier and reaction energy (gas phase, electronic energies; closed-shell steps only)

(barrier, reaction energy; eV)
C/C=N/C(N)(CN)C(N)=S → C=CNC(N)(CN)C(N)=S: 3.21 ± 0.03, 0.22 ± 0.03
C=C(O)[C@]1(OC)NN[C@H]1O → CO[C@@]1(C(C)=O)NN[C@H]1O: 2.95 ± 0.03, -0.51 ± 0.03
C=CCS/C=C/NC(C)=O → C=CCSC/C=N/C(C)=O: 3.17 ± 0.03, 0.33 ± 0.03
CCC(S)=C=C(CC)CBr → CCC(=S)/C=C(/CC)CBr: 1.93 ± 0.03, -0.59 ± 0.03
O=[N+]([O-])[C@H]1CCC[C@H](OS(=O)(=O)O)C1 → O=S(=O)(O)OC1CCC/C(=[N+](\[O-])O)C1: 3.25 ± 0.04, 0.55 ± 0.04
CC(=C=CO)C=C=O → C/C(C=C=O)=C/C=O: 2.00 ± 0.01, -1.21 ± 0.01
C=CC(S/C=C/C(C)=O)P(C)C → C=CC(S/C=C/C(=C)O)P(C)C: 2.91 ± 0.04, 0.47 ± 0.04
C=C(CC=O)COC → C=C(/C=C/O)COC: 2.93 ± 0.01, 0.23 ± 0.01
COC(=C=CS)C(C)=S → CO/C(=C/C=S)C(C)=S: 1.65 ± 0.03, -0.76 ± 0.03
CCC(=N)OOC → C/C=C(/N)OOC: 2.98 ± 0.02, 0.49 ± 0.02
C=C(O)C[C@H](C)N[C@H](O)F → CC(=O)C[C@H](C)N[C@H](O)F: 2.69 ± 0.03, -0.45 ± 0.03
C#CC1=NC(N)NNC1 → C#CC1=NC([NH3+])[N-]NC1: 2.37 ± 0.03, 2.16 ± 0.03
N[C@H]1O[C@@H]2CN(O1)[C@H]2S → NC1OC2C[NH+](O1)C2[S-]: 1.36 ± 0.03, 0.64 ± 0.03
C=CC(OC(C)=O)S/C=C\P(C)C → C=CC(OC(=C)O)S/C=C\P(C)C: 3.23 ± 0.04, 1.15 ± 0.04
C=CC(S/C=C/S)C1CCC1 → C=CC(SCC=S)C1CCC1: 2.53 ± 0.03, 0.02 ± 0.03
C=CC(S/C=C/C(F)F)S(C)(=O)=O → C=CC(S/C=C/C(F)F)=S(C)(=O)O: 2.68 ± 0.04, 1.46 ± 0.04
S=C1[C@@H]2C[C@H]12 → SC1=C2CC12: 3.09 ± 0.02, 1.43 ± 0.02
CC1C(=O)OC(P)=C1SP → Cc1c(O)oc(P)c1SP: 3.35 ± 0.03, 0.42 ± 0.03
CN(S)C/C(N)=C/N=O → CN(S)CC(N)=C=NO: 2.44 ± 0.03, 0.69 ± 0.03
CP(C)(=O)C1CCCCC1 → CP(C)(O)=C1CCCCC1: 2.61 ± 0.03, 1.78 ± 0.03
C=CC(S/C=C/S(C)=O)C1CO1 → C=CC(S/C=C/[S+]([CH2-])O)C1CO1: 2.32 ± 0.04, 1.23 ± 0.04
C/C=N/C1CCOC1 → C=CNC1CCOC1: 2.98 ± 0.02, 0.26 ± 0.02
NC(=O)[C@H]1CCC[C@H](OO)C1 → N=C(O)[C@H]1CCC[C@H](OO)C1: 2.22 ± 0.03, 0.51 ± 0.03
C=CC(S/C=C/S)[Si](C)(C)C → C=CC(SCC=S)[Si](C)(C)C: 2.44 ± 0.03, -0.03 ± 0.03
C=C1C(=N)C(C)=NN1C → C=c1c([NH-])c(C)[nH][n+]1=C: 3.24 ± 0.03, 2.70 ± 0.09